Substituent effects on [R]CN(C)C=O, calculated (gas phase, no zero-point energy; products apart; closed-shell steps only; lowest routes found)

R = cyclopropyl: CN(C=O)CC1CC1 → CC1CC1.CN=C=O

| R | barrier (kJ/mol) | reaction energy (kJ/mol) |
|---|---|---|
| 2-thienyl | 339 ± 3 | 38 ± 3 |
| 4-pyridyl | 377 ± 4 | 37 ± 3 |
| tert-butyl | 379 ± 3 | 37 ± 3 |
| dimethylphosphino | 379 ± 2 | 33 ± 2 |
| isopropyl | 382 ± 2 | 42 ± 2 |
| cyclopropyl | 407 ± 9 | 42 ± 2 |